Computed reactions and their energies (gas phase, electronic energies; reactants and products apart; ±0.6 kcal/mol)

{"reactant": "O=[N+]([O-])N[C@@H]1CCC[C@H]1Cl", "reactions_kcal_mol": [{"product": "[O-]/[N+](O)=N\\[C@@H]1CCC[C@H]1Cl", "reaction_energy": 7.5, "type": "[1,3] hydrogen shift"}, {"product": "N=C1CCCC1Cl.O=NO", "reaction_energy": -0.7}, {"product": "ClC1=CCCC1.N=[N+]([O-])O", "reaction_energy": 28.8}, {"product": "ClC1C=CCC1.N=[N+]([O-])O", "reaction_energy": 28.1}]}

---

{"reactant": "CC(=O)C(C)(Cl)OCO", "reactions_kcal_mol": [{"product": "C[C@]1(Cl)OCO[C@@]1(C)O", "reaction_energy": -7.4}, {"product": "C=O.CC(=O)C(C)(O)Cl", "reaction_energy": 11.5, "type": "loss of formaldehyde"}, {"product": "C=C(OCO)C(C)=O.Cl", "reaction_energy": 17.2, "type": "loss of hydrogen chloride"}, {"product": "C/C(O)=C(/C)Cl.O=CO", "reaction_energy": 2.3, "type": "loss of formic acid"}, {"product": "C/C(O)=C(\\C)Cl.O=CO", "reaction_energy": -1.4, "type": "loss of formic acid"}, {"product": "C=C(O)C(C)(Cl)OCO", "reaction_energy": 12.4, "type": "[1,3] hydrogen shift"}]}

---

{"reactant": "C=C(C)[C@@]1(C)C[C@H]1N", "reactions_kcal_mol": [{"product": "CC(C)=C(C)CC=N", "reaction_energy": -11.9}, {"product": "CC(C)=C(C)/C=C/N", "reaction_energy": -13.1}, {"product": "C=C/C(C)=C(/C)CN", "reaction_energy": -6.6}, {"product": "C=C(C)C(C)(C)C=N", "reaction_energy": -11.6}]}

---

{"reactant": "CCNCBr.CN(O)C(=O)Br", "reactions_kcal_mol": [{"product": "CCN(CBr)C(=O)Br.CNO", "reaction_energy": 0.1}]}